Calculated relative energies of isomers, eV (electronic energies, gas phase; best shapes found)

CCC1C=C(Cl)OC1=O  0.00
CCOc1ccc(Cl)o1  0.85 ± 0.03
Cl[C@H]1C=C[C@]2(CCO2)O1  1.25 ± 0.03
CCOC(=O)C=C=CCl  1.25 ± 0.03
CCO/C(Cl)=C\C=C=O  1.40 ± 0.03
CCOC=C=CC(=O)Cl  1.64 ± 0.03

C=C(/C=C\N)NC  0.00
CN=C=C(C)CN  0.60 ± 0.02
CNC1=C(CN)C1  1.78 ± 0.02

C=C1CC(Cl)=C1Cl  0.00
C#CC/C(Cl)=C/Cl  0.46 ± 0.02
ClC1=C(Cl)[C@H]2C[C@@H]12  0.80 ± 0.02
C=C1CC1=C(Cl)Cl  1.05 ± 0.02
C=C1[C@H]2[C@H](Cl)[C@]12Cl  1.28 ± 0.02
C=C1[C@H]2[C@@H](Cl)[C@]12Cl  1.37 ± 0.02
CC1=CC(Cl)=C1Cl  1.46 ± 0.02

CC1CSCCC1=S  0.00
S=C1CCCSCC1  0.14 ± 0.02
S[C@]12CCSC[C@H]1C2  0.57 ± 0.02
C=C[C@]1(S)C[C@@H]1CS  1.40 ± 0.02
CCSCC1CC1=S  1.68 ± 0.03

CBOC(C)=C=CC  0.00
BOC(C)(C)C#CC  0.38 ± 0.02
BOC(C)=C=C(C)C  0.40 ± 0.02
C[BH2-]/[O+]=C(/C)C#CC  1.68 ± 0.02
C=C(C#CC)[OH+][BH2-]C  2.30 ± 0.02

[BH3-][O+]=S(=O)(Cl)CSC  0.00
BO[SH](=O)(Cl)CSC  0.64 ± 0.03
[BH3-][OH+]S(=O)(Cl)=CSC  2.09 ± 0.03

O=C(O)C(=O)CC1CC1  0.00
O=C(O)/C(O)=C/C1CC1  0.05 ± 0.02
O=C1C[C@H]2C[C@H]2C1(O)O  0.15 ± 0.02
O=C1OC1(O)CC1CC1  1.25 ± 0.02

B/C=N/C(S)/C(N)=C\CO  0.00
BCN1OCC=C(N)C1S  0.73 ± 0.03
BC[NH+]1OCC=C(N)C1[S-]  1.42 ± 0.03
BCN([O-])C(S)C(=[NH2+])C=C  2.55 ± 0.09

CC/C(OC(C)=O)=C(/C)F  0.00
C/C(F)=C1/CCC(C)(O)O1  0.09 ± 0.03
C=C(O)O/C(CC)=C(\C)F  1.07 ± 0.03

CC1=NCOC1N  0.00
CC(=C/N)/N=C/O  0.26 ± 0.02
C=C(C=N)NCO  0.67 ± 0.02
C/C(C=N)=N/CO  0.81 ± 0.02